Easiest reactions found, calculated (gas phase, electronic energies; relative to separate molecules; products apart, ions in contact; closed-shell steps only; machine-learned potential)

product, reaction energy, barrier (kJ/mol)

**N#CC(S)CN**
C=N.N=C=CS	203 ± 2	231 ± 2
NCN=C=CS	116 ± 2	283 ± 2
C=N.N#CCS	104 ± 2	289 ± 2
CN.N#CC=S	125 ± 2	325 ± 2
N#CC1CN1.S	134 ± 2	339 ± 9
NCC=S.[C-]#[NH+]	179 ± 2	340 ± 2
N=C1NCC1S	54 ± 2	377 ± 2
**C=N[N+](=C)[BH2-]C1=NC1**
C/N=[N+]1/C[BH-]1C1=NC1	48 ± 2	155 ± 2
**C=C(C)[C@H]1CS[C@H]1O**
CC(C)=CCSC=O	-52 ± 2	148 ± 2
C=C(C)C(C=O)CS	-15 ± 2	183 ± 2
C=CC(=C)C.OC=S	50 ± 2	233 ± 9
C[C@@H]1CO[C@@H]2SC[C@H]12	-36 ± 2	312 ± 2
C=C(C)CCSC=O	-48 ± 2	346 ± 2
**CC(=O)OC(C#N)CC(N)=O**
CC(=O)OC(C#N)CC(=N)O	51 ± 3	196 ± 3
CC(=O)NC(=O)CC(O)C#N	30 ± 3	244 ± 3
CC(=O)OC(C#N)/C=C(\N)O	76 ± 3	267 ± 3
C=C(O)OC(C#N)CC(N)=O	120 ± 3	317 ± 3
CC(=O)OC1CC(=O)NC1=N	-36 ± 3	329 ± 3
CC(=O)OC1CC(=N)OC1=N	48 ± 3	334 ± 3
CC(=O)OC(C)C#N.N=C=O	63 ± 3	366 ± 3
**CC(=O)CCOS(=O)(=O)[O-]**
C=CC(C)=O.O=S(=O)([O-])O	34 ± 3	131 ± 3
C=C.CC(=O)OS(=O)(=O)[O-]	33 ± 3	255 ± 3
CC(=O)CC=O.O=[SH](=O)[O-]	53 ± 3	321 ± 3
CC(=O)CC=O.O=S([O-])O	72 ± 3	327 ± 4
**CO[N+](=O)[O-].NO**
CO.O=N[O-].[NH2+]=O	-3 ± 2	133 ± 2
CO.NO[N+](=O)[O-]	-4 ± 2	167 ± 2
CON=O.[O-][NH2+]O	72 ± 2	303 ± 2